Lowest calculated barriers found (gas phase, electronic energies; products apart; closed-shell steps only; from a machine-learned potential)

From O=C1CCC1Br

| product | barrier (kJ/mol) | reaction energy (kJ/mol) |
|---|---|---|
| Br.O=C1C=CC1 | 267 ± 9 | +89 ± 2 |
| O=C(Br)C1CC1 | 270 ± 2 | -23 ± 2 |
| O=CC1(Br)CC1 | 308 ± 2 | +28 ± 2 |
| O=C1CC(Br)C1 | 320 ± 2 | -3 ± 2 |
| O=C[C@H]1C[C@H]1Br | 337 ± 2 | +37 ± 2 |
| OC1=CCC1Br | 338 ± 2 | +50 ± 2 |
| OC1=C(Br)CC1 | 339 ± 2 | +47 ± 2 |